Easiest reactions found, calculated (electronic energies, gas phase; products apart; closed-shell steps only)

From C=C(C)C(CN)CNC(C)=O
1. C=C(C)C(CN)C/N=C(\C)O; ΔE = 14.4 ± 0.8 kcal/mol   Ea = 47.9 ± 0.8 kcal/mol
2. CC1=NCC(CN)C(C)(C)O1; ΔE = -0.2 ± 0.8 kcal/mol   Ea = 54.5 ± 0.8 kcal/mol
3. CC1=NC[C@H](CN)[C@H](C)CO1; ΔE = 11.8 ± 0.8 kcal/mol   Ea = 67.3 ± 0.8 kcal/mol
4. CC(=O)N1C[C@H](CN)[C@H](C)C1; ΔE = -9.4 ± 0.8 kcal/mol   Ea = 88.1 ± 0.8 kcal/mol
5. C.C=C(C)C(CN)CN=C=O; ΔE = 18.2 ± 0.8 kcal/mol   Ea = 89.2 ± 0.8 kcal/mol

From CC(=O)OC(CN)C[Si](C)(C)C
1. C[C@]1(O)NC[C@H](C[Si](C)(C)C)O1; ΔE = 6.6 ± 0.8 kcal/mol   Ea = 41.5 ± 0.9 kcal/mol
2. C=C=O.C[Si](C)(C)CC(O)CN; ΔE = 38.7 ± 0.8 kcal/mol   Ea = 75.4 ± 0.8 kcal/mol
3. COC(CN)C[Si](C)(C)C.[C-]#[O+]; ΔE = 29.8 ± 0.8 kcal/mol   Ea = 110.0 ± 0.9 kcal/mol
4. CNCC(O)C[Si](C)(C)C.[C-]#[O+]; ΔE = 25.1 ± 0.8 kcal/mol   Ea = 117.6 ± 2.2 kcal/mol

From C=C(C)C(CN)CC#CC
1. C=N.CC#CCC=C(C)C; ΔE = 22.7 ± 0.7 kcal/mol   Ea = 49.7 ± 0.7 kcal/mol
2. C=C(C)C(=C)CC#CC.N; ΔE = 10.9 ± 0.7 kcal/mol   Ea = 64.9 ± 0.7 kcal/mol

From C#CCCC(CN)C1CC1
1. C#CCCC(/C=C/C)CN; ΔE = -7.1 ± 0.7 kcal/mol   Ea = 72.5 ± 2.1 kcal/mol
2. C#CCCC(=C)C1CC1.N; ΔE = 13.3 ± 0.7 kcal/mol   Ea = 75.6 ± 0.7 kcal/mol
3. C#CCCCC1CC1.C=N; ΔE = 22.8 ± 0.7 kcal/mol   Ea = 107.9 ± 0.7 kcal/mol

From C#CC(C)CN
1. C=C=CC.C=N; ΔE = 22.4 ± 0.4 kcal/mol   Ea = 50.5 ± 0.4 kcal/mol
2. C#CC(=C)C.N; ΔE = 12.2 ± 0.4 kcal/mol   Ea = 65.1 ± 0.4 kcal/mol
3. C=C1NCC1C; ΔE = -8.2 ± 0.4 kcal/mol   Ea = 76.5 ± 0.4 kcal/mol
4. C=C1[C@H](C)[C@@H]1N; ΔE = 5.9 ± 0.4 kcal/mol   Ea = 76.6 ± 2.0 kcal/mol
5. C=C1CC1CN; ΔE = 6.2 ± 0.4 kcal/mol   Ea = 88.0 ± 2.0 kcal/mol
6. C#CCC.C=N; ΔE = 23.1 ± 0.4 kcal/mol   Ea = 103.3 ± 0.5 kcal/mol
7. C#CC(C)(C)N; ΔE = -2.4 ± 0.4 kcal/mol   Ea = 110.0 ± 2.0 kcal/mol
8. C#C.CC1CN1; ΔE = 38.2 ± 0.4 kcal/mol   Ea = 110.2 ± 0.5 kcal/mol

From CC(=O)NC(C)CN
1. C[C@H]1CN[C@](C)(O)N1; ΔE = 11.3 ± 0.6 kcal/mol   Ea = 47.7 ± 0.6 kcal/mol
2. CC(=O)N[C-](C)C[NH3+]; ΔE = 55.6 ± 0.6 kcal/mol   Ea = 64.5 ± 0.6 kcal/mol
3. C/C=C/N.CC(=N)O; ΔE = 28.4 ± 0.6 kcal/mol   Ea = 66.3 ± 0.6 kcal/mol
4. C/C=C/N.CC(N)=O; ΔE = 17.8 ± 0.6 kcal/mol   Ea = 84.3 ± 0.6 kcal/mol
5. C.CC(CN)N=C=O; ΔE = 15.5 ± 0.6 kcal/mol   Ea = 86.2 ± 0.6 kcal/mol
6. C/C=N/C(C)=O.CN; ΔE = 31.1 ± 0.6 kcal/mol   Ea = 94.9 ± 0.6 kcal/mol

From NCC(CC=O)C1CCC1
1. C=C.C=CC(CN)CC=O; ΔE = 21.6 ± 0.7 kcal/mol   Ea = 68.7 ± 2.1 kcal/mol
2. CC(CNC=O)C1CCC1; ΔE = -17.6 ± 0.7 kcal/mol   Ea = 78.4 ± 0.7 kcal/mol
3. C=C=O.NCCC1CCC1; ΔE = 21.8 ± 0.7 kcal/mol   Ea = 83.0 ± 0.7 kcal/mol

From CSCC(CN)c1ccc(C)cc1
1. C=N.CSC/C=C1/C=CC(C)=CC1; ΔE = 51.9 ± 0.9 kcal/mol   Ea = 67.7 ± 0.9 kcal/mol
2. CSC[C@H]1CN[C@H]2CC(C)=CC=C12; ΔE = 22.4 ± 0.9 kcal/mol   Ea = 80.2 ± 0.9 kcal/mol
3. CSC[C@H]1CN[C@@H]2C=C(C)C=C[C@@H]12; ΔE = 28.9 ± 0.9 kcal/mol   Ea = 87.5 ± 0.9 kcal/mol
4. C=N.CSCCc1ccc(C)cc1; ΔE = 23.1 ± 0.9 kcal/mol   Ea = 102.8 ± 0.9 kcal/mol